Easiest reactions found, calculated (gas phase, electronic energies; ±0.5 kcal/mol)

C#CCC/C=N\[SiH3]

| product | barrier (kcal/mol) | reaction energy (kcal/mol) | kind |
|---|---|---|---|
| C=C=CN([SiH3])C=C | 43.1 | 1.4 | [3,3] sigmatropic shift |
| C=C1CCC=N[SiH2]1 | 55.9 | -39.6 |  |
| [SiH3][C@]12CC[C@@H]3[C@@H]1N32 | 58.3 | 5.4 |  |